Fc1ccc(-c2ccco2)cc1 with 7 partners: lowest computed barriers found (gas phase, no zero-point energy; relative to separate molecules; from a machine-learned potential, ±1 kcal/mol)

| partner | products | barrier (kcal/mol) | reaction energy (kcal/mol) |
|---|---|---|---|
| ozone | Fc1ccc(C2=C[C@@H]3OOO[C@@H]3O2)cc1 | 2 | -47 |
| phosphaethene | Fc1ccc([C@@]23C=C[C@@H](CP2)O3)cc1 | 10 | -18 |
| hydrogen chloride | Fc1ccc(C2(Cl)C=CCO2)cc1 | 26 | +4 |
| borane | BC1(c2ccc(F)cc2)C=CCO1 | 27 | -7 |
| methyl azide | CN1N=N[C@@]2(c3ccco3)C=CC(F)=C[C@@H]12 | 34 | +8 |
| methanethiol | CSC1(c2ccc(F)cc2)C=CCO1 | 37 | -1 |
| hydrogen cyanide | FC1=C[C@@H]2N=C[C@@H]3C=COC3=C2C=C1 | 44 | +23 |